Calculated reactions, lowest barriers found (gas phase, electronic energies; reactants and products apart; closed-shell steps only)

reaction, barrier, reaction energy (kcal/mol)
ClC1=CCN=CC1>>ClC1=C[CH-][NH+]=CC1,64.1 ± 0.5,22.3 ± 0.5
ClC1=CCN=CC1>>ClC1=CCN2CC12,69.0 ± 0.5,22.2 ± 0.5
ClC1=CCN=CC1>>ClC1=CCN[C]C1,80.7 ± 0.5,35.0 ± 0.5
ClC1=CCN=CC1>>C1=CC=NCC=1.Cl,88.3 ± 0.5,75.5 ± 0.5
CC(CN)COCNN>>C=NN.CC(CN)CO,55.9 ± 0.7,9.1 ± 0.6
CC(CN)COCNN>>C=C(C)CN.NNCO,76.8 ± 0.6,12.8 ± 0.6
CC(CN)COCNN>>CC(C)CN.NNC=O,93.4 ± 2.1,-12.0 ± 0.6
CC(CN)COCNN>>C=N.CCCOCNN,112.0 ± 0.6,23.7 ± 0.6
CC(=S)SN=O.NC(P)C(=O)F>>C=C(SN=O)S[C@@](O)(F)[C@H](N)P,31.9 ± 0.9,4.1 ± 0.9
CC(=S)SN=O.NC(P)C(=O)F>>CC(S)(O/C(F)=C(/N)P)SN=O,34.2 ± 0.8,13.8 ± 0.8
CC(=S)SN=O.NC(P)C(=O)F>>C[C@@H](SN=O)SP[C@@H](N)C(=O)F,38.3 ± 0.9,-28.6 ± 0.9
C/N=C1\CNN1C>>C=N.CN=C=NC,61.0 ± 2.1,-3.9 ± 0.5
C#CON=C=N.C/C=C/C=S>>CC1C=CSC=C1ON=C=N,13.4 ± 0.8,-70.2 ± 0.8
C#CON=C=N.C/C=C/C=S>>C#CON(C#N)C(C=S)CC,29.2 ± 0.8,-20.4 ± 0.8
N=CC(F)(Br)CNO>>N[C@@H]1ONC[C@@]1(F)Br,48.1 ± 0.6,-10.6 ± 0.6
N=CC(F)(Br)CNO>>N[C@@H]1ONC[C@]1(F)Br,48.6 ± 0.7,-10.6 ± 0.6
N=CC(F)(Br)CNO>>N=CC(F)(Br)C=N.O,62.3 ± 0.6,-22.8 ± 0.6
N=CC(F)(Br)CNO>>F.N=C=C(Br)CNO,78.5 ± 0.6,19.9 ± 0.6
N=CC(F)(Br)CNO>>CC(F)(Br)C=N.N=O,114.4 ± 0.6,27.1 ± 0.6